Calculated reactions (electronic energies, gas phase; relative to separate molecules; closed-shell steps only; ±0.03 eV)

# COc1ccc(CS(=O)(=O)Cl)cc1.NO
- COc1ccc(CS(=O)(O)(Cl)NO)cc1: barrier 2.21 eV

---

# CC(=O)OCS(=O)(=O)Cl.NO
- CC(=O)ON.O=S(=O)(Cl)CO: barrier 1.48 eV
- CC(O)(ON)OCS(=O)(=O)Cl: barrier 1.66 eV
- CC(=O)OCS(=O)(O)(Cl)ON: barrier 1.71 eV
- CC(=O)OCS(=O)(O)=[NH+]O.[Cl-]: barrier 2.18 eV
- CC(=O)OCS(=O)(O)(Cl)NO: barrier 2.31 eV

---

# NO.O=CCS(=O)(=O)Cl
- O=S(=O)(Cl)CC(O)NO: barrier 0.93 eV
- NOC(O)CS(=O)(=O)Cl: barrier 1.28 eV
- NOS(=O)(O)(Cl)CC=O: barrier 1.79 eV
- O=CCS(=O)(O)(Cl)NO: barrier 2.08 eV

---

# N#CCCS(=O)(=O)Cl.c1c[nH]cn1
- Cl.N#CCCS(=O)(=O)n1ccnc1: barrier 2.45 eV

---

# C=CCS(=O)(=O)Cl.c1c[nH]cn1
- C=CCS(=O)(O)(Cl)n1ccnc1: barrier 2.26 eV

---

# O=S(=O)(Cl)CC(F)F.c1c[nH]cn1
- O=S(O)(Cl)(CC(F)F)n1ccnc1: barrier 2.66 eV
- O=S([O-])(Cl)=CC(F)F.c1c[nH+]c[nH]1: barrier 2.75 eV